Isomers, calculated energies in kcal/mol (electronic energies, gas phase; best shapes found; ±0.6 kcal/mol)

C[C@]12CCS[C@@]1(C)CCO2 < C=C1SCCC1(C)OCC < C=CC(C)(OCC)C(C)=S
0.0, 19.0, 37.5

CC(=S)NC#CCN < C=C(S)N=C=CCN < C/C(S)=N\C#CCN < CC(S)N=C=C=CN
0.0, 3.5, 5.2, 7.2

O=C=C=C=CCC(=O)F < O=C=C=C1C=COC1F < C#CC(=C=O)C(F)C=O < O=C1C#CC=CC(F)O1 < O=C=C=C=C[C@H]1O[C@H]1F
0.0, 1.3, 18.4, 21.2, 35.0

CCC(=S)NCO < CS/C(C)=N\CO < C=C(NCO)SC < C=C([N-]CO)[SH+]C
0.0, 15.0, 21.1, 74.4

C=C(F)C(=C/C)/N=C/C < C=C(F)C1=N[C@H](C)[C@@H]1C < C=C/C(=N\CC)C(=C)F < C=C(F)/C(CC)=N\[C]C
0.0, 6.4, 8.9, 27.0

CC1N=C(N)SC1=O < C=C(O)/C=N\C(N)=S < NC1N=CC=C(O)S1 < NC1=N[C@H]2C[C@@]2(O)S1 < N=C1N[C@H]2C[C@@]2(O)S1 < N[C-]1N=CCC(O)=[S+]1
0.0, 27.1, 28.6, 31.2, 35.5, 62.5